Computed reactant, transition state and product (gas phase, no zero-point energy; machine-learned potential, ±3 kJ/mol)

O=C/C=C/C1CO1.O=P([O-])(O)O → O=C/C=C/C([O-])COP(=O)(O)O

20
reactant, positions in Å
C 0.90 -0.91 -0.48
C 1.29 -1.41 -1.66
C 0.78 -2.71 -2.09
O 1.08 -3.27 -3.13
C 1.32 0.40 0.04
C 0.80 1.62 -0.55
O 2.15 1.21 -0.81
H 0.22 -1.44 0.17
H 1.97 -0.89 -2.32
H 0.08 -3.18 -1.38
H 1.57 0.42 1.09
H 0.12 1.54 -1.39
H 0.68 2.49 0.08
O -0.54 -0.50 2.16
P -1.66 0.44 1.98
O -2.94 0.41 2.73
O -1.05 1.95 2.14
O -2.04 0.41 0.38
H -1.75 2.48 2.54
H -2.99 0.55 0.33

20
transition state, 105 kJ/mol above the reactant
C 1.21 -1.33 -0.18
C 1.62 -1.88 -1.33
C 1.16 -3.21 -1.70
O 1.49 -3.82 -2.71
C 1.64 0.03 0.27
C 0.59 1.04 0.17
O 2.39 0.76 -0.60
H 0.52 -1.87 0.47
H 2.30 -1.34 -1.98
H 0.45 -3.67 -0.99
H 2.04 -0.06 1.30
H 0.06 1.07 -0.76
H 0.79 1.98 0.67
O -0.84 0.56 1.24
P -2.11 1.37 1.20
O -3.24 1.08 2.10
O -1.64 2.91 1.39
O -2.59 1.32 -0.33
H -2.31 3.35 1.92
H -3.55 1.34 -0.35

20
product, 72 kJ/mol relative to the reactant
C 1.05 -1.23 -0.13
C 1.63 -1.93 -1.12
C 1.14 -3.26 -1.45
O 1.56 -3.99 -2.34
C 1.52 0.15 0.26
C 0.33 1.11 0.15
O 2.52 0.66 -0.47
H 0.22 -1.67 0.42
H 2.46 -1.49 -1.67
H 0.30 -3.61 -0.82
H 1.72 0.06 1.36
H -0.02 1.15 -0.89
H 0.66 2.10 0.47
O -0.80 0.69 1.01
P -2.16 1.44 1.01
O -3.15 0.84 1.89
O -1.81 2.97 1.27
O -2.66 1.58 -0.49
H -1.17 3.07 1.98
H -3.40 0.99 -0.63

Changing bonds at start, saddle and product (Å; atoms numbered as listed): C6–O7 1.44, 1.98, 2.32; C6–O14 3.69, 1.85, 1.48


CC(C)(C)/C=C\C=O → CC1(C)CC1/C=C\O

20
reactant, positions in Å
C -1.09 0.65 1.00
C -0.06 -0.37 0.50
C 0.48 -1.15 1.71
C -0.71 -1.36 -0.47
C 1.12 0.31 -0.15
C 1.20 1.16 -1.20
C 0.13 1.70 -2.06
O -1.04 1.39 -2.05
H -0.63 1.35 1.69
H -1.88 0.12 1.53
H -1.53 1.20 0.17
H -0.34 -1.66 2.22
H 0.96 -0.48 2.42
H 1.21 -1.90 1.40
H 0.02 -2.09 -0.82
H -1.12 -0.84 -1.33
H -1.51 -1.89 0.04
H 2.08 0.08 0.30
H 2.19 1.52 -1.46
H 0.49 2.45 -2.79

20
transition state, 234 kJ/mol above the reactant
C -1.03 0.68 1.14
C -0.03 -0.36 0.68
C 0.54 -1.14 1.84
C -0.50 -1.18 -0.51
C 1.01 0.13 -0.27
C 1.04 1.22 -1.16
C 0.01 1.50 -2.02
O -1.08 0.81 -2.04
H -0.56 1.39 1.82
H -1.85 0.19 1.67
H -1.45 1.24 0.30
H -0.26 -1.67 2.36
H 1.04 -0.48 2.55
H 1.26 -1.89 1.50
H 0.01 -2.12 -0.64
H -0.74 -0.24 -1.52
H -1.59 -1.27 -0.57
H 1.93 -0.44 -0.22
H 2.02 1.60 -1.43
H 0.16 2.20 -2.84

20
product, 39 kJ/mol relative to the reactant
C -0.74 0.78 1.55
C 0.02 -0.35 0.91
C 0.82 -1.19 1.87
C -0.60 -1.03 -0.27
C 0.61 -0.13 -0.46
C 0.48 1.17 -1.17
C -0.07 1.30 -2.38
O -0.58 0.28 -3.12
H -0.06 1.46 2.06
H -1.44 0.39 2.29
H -1.30 1.36 0.81
H 0.17 -1.67 2.60
H 1.55 -0.59 2.41
H 1.36 -1.98 1.34
H -0.47 -2.10 -0.36
H -0.50 -0.52 -2.60
H -1.56 -0.66 -0.61
H 1.54 -0.66 -0.63
H 0.87 2.06 -0.70
H -0.15 2.25 -2.89

Bond lengths, start to saddle to product (Å; atoms in order): C4–H16 1.09, 1.40, 2.39; C4–C5 2.50, 2.01, 1.52; O8–H16 2.34, 1.21, 0.96